Isomers, calculated energies in kcal/mol (electronic energies, gas phase; best shapes found; from a machine-learned potential, ±0.6 kcal/mol)

isomer,energy
O=C(OCCF)C1CCOC1,0.0
C=C(C)COC(=O)OCCF,1.6
O=C(OCCF)OCC1CC1,9.2

isomer,energy
C=C1CCC(=O)OP1,0.0
C=C1COC(=O)CP1,13.6
C=C1COC2(C)OP12,25.2
C=C1OCC(=C)PO1,31.9
C#COPC(=C)CO,69.9